Substituent effects on [R]c1ccccc1 with methylborane (addition), computed (gas phase, no zero-point energy; relative to separate molecules; lowest routes found; from a machine-learned potential, ±0.8 kcal/mol)

R = tert-butyl: BC.CC(C)(C)c1ccccc1 → CB[C@H]1C=C[C@H](C(C)(C)C)C=C1

barrier, reaction energy (kcal/mol)
dimethylamino: 28.1, +5.7
tert-butyl: 36.3, +2.7
methyl: 38.0, +2.8
trifluoromethoxy: 38.6, -0.4
vinyl: 39.9, +4.8
chloro: 40.4, +0.7